Lowest calculated barriers found (gas phase, no zero-point energy; products apart; ±0.6 kcal/mol)

reactant: CC(=O)CCO[SiH2]O
product: C[C@H]1CCO[Si@@H](O)O1
reaction energy: -38.3 kcal/mol
barrier: 34.8 kcal/mol

reactant: CC(=O)CCO[SiH2]O
product: C=CC(C)=O.O[SiH2]O
reaction energy: 14.9 kcal/mol
barrier: 54.7 kcal/mol

reactant: CC(=O)CCO[SiH2]O
product: C=C.CC(=O)O[SiH2]O
reaction energy: 8.3 kcal/mol
barrier: 65.7 kcal/mol

reactant: CC(=O)CCO[SiH2]O
product: C=C(O)CCO[SiH2]O
reaction energy: 13.1 kcal/mol
barrier: 69.4 kcal/mol

reactant: CC(=O)CCO[SiH2]O
product: C.O=C1CCO[SiH]1O
reaction energy: 13.0 kcal/mol
barrier: 82.8 kcal/mol

reactant: CC(=O)CCO[SiH2]O
product: CCO[SiH2]OC(C)=O
reaction energy: -6.2 kcal/mol
barrier: 83.2 kcal/mol